Lowest calculated barriers found (gas phase, electronic energies; reactants and products apart; closed-shell steps only; machine-learned potential)

CCCC#CS.SC1=CCP1
- CCCC(=C=S)[C@@H]1CP[C@H]1S: barrier 17.6 ± 0.8 kcal/mol, reaction energy -38.8 ± 0.8 kcal/mol  (addition)
- CCC/C=C(\S)C1CPC1=S: barrier 21.5 ± 0.8 kcal/mol, reaction energy -42.1 ± 0.8 kcal/mol  (addition)
- CCCC([C]S)SC1=CCP1: barrier 33.3 ± 2.1 kcal/mol, reaction energy +7.9 ± 0.8 kcal/mol  (addition)
- CCC[C@@H]([C]S)[C@@H]1CPC1=S: barrier 46.8 ± 0.8 kcal/mol, reaction energy +4.7 ± 0.8 kcal/mol  (addition)

CCNC(=N)F.CCSC(=N)O
- CCNC(N)(F)NC(=O)SCC: barrier 6.5 ± 0.8 kcal/mol, reaction energy -25.3 ± 0.8 kcal/mol  (addition)

N=C=C=CN
- N=C=CC=N: barrier 43.9 ± 0.4 kcal/mol, reaction energy -12.8 ± 0.3 kcal/mol  ([1,3] hydrogen shift)
- N#C/[C-]=C\[NH3+]: barrier 45.3 ± 0.4 kcal/mol, reaction energy +23.9 ± 0.4 kcal/mol  ([1,5] hydrogen shift)
- N=CC#CN: barrier 46.0 ± 0.4 kcal/mol, reaction energy +2.3 ± 0.3 kcal/mol  ([1,5] hydrogen shift)
- N#C/C=C/N: barrier 68.3 ± 0.3 kcal/mol, reaction energy -37.7 ± 0.3 kcal/mol

C[C@@H]1CCC[C@]1(C)CF
- C[C@@H]1CC[C@@H]2C[C@@]21C.F: barrier 77.2 ± 0.6 kcal/mol, reaction energy +14.4 ± 0.6 kcal/mol  (loss of hydrogen fluoride)

CCC(=S)C(O)(Br)CC
- Br.CCC(=O)C(=S)CC: barrier 31.4 ± 0.6 kcal/mol, reaction energy +13.4 ± 0.7 kcal/mol  (loss of hydrogen bromide)
- Br.C/C=C(\O)C(=S)CC: barrier 40.7 ± 0.6 kcal/mol, reaction energy +14.3 ± 0.7 kcal/mol  (loss of hydrogen bromide)
- C=C.CC/C(S)=C(\O)Br: barrier 60.1 ± 0.6 kcal/mol, reaction energy +37.6 ± 0.6 kcal/mol  (loss of ethylene)
- C/C=C(/O)Br.CCC=S: barrier 70.8 ± 0.7 kcal/mol, reaction energy +33.5 ± 0.6 kcal/mol
- C/C=C(\S)C(O)(Br)CC: barrier 70.9 ± 0.6 kcal/mol, reaction energy +5.2 ± 0.6 kcal/mol  ([1,3] hydrogen shift)
- C/C=C(\Br)C(=S)CC.O: barrier 84.6 ± 0.7 kcal/mol, reaction energy +18.6 ± 0.6 kcal/mol  (loss of water)
- CCC(=O)Br.CCC=S: barrier 92.7 ± 0.7 kcal/mol, reaction energy +13.2 ± 0.6 kcal/mol

C=C(C)/C(=C/O)OC=O
- CC1=C(OC=O)C(O)C1: barrier 34.3 ± 0.4 kcal/mol, reaction energy +6.2 ± 0.4 kcal/mol  (ring closure (ring of 4))
- C=C(C)C(=O)CO.[C-]#[O+]: barrier 48.0 ± 0.4 kcal/mol, reaction energy -1.7 ± 0.4 kcal/mol  (loss of carbon monoxide)
- CC(=C=CO)COC=O: barrier 54.8 ± 0.4 kcal/mol, reaction energy +15.8 ± 0.4 kcal/mol  ([3,3] sigmatropic shift)
- C=C(C)/C(O)=C/O.[C-]#[O+]: barrier 64.4 ± 0.4 kcal/mol, reaction energy +6.0 ± 0.4 kcal/mol  (loss of carbon monoxide)

C[C@@]12N=C(N)[C@@H](O1)P2
- CC(=O)/N=C(/N)C=P: barrier 17.3 ± 0.6 kcal/mol, reaction energy -24.2 ± 0.6 kcal/mol
- CC1=N[C@]2(N)P[C@@H]2O1: barrier 19.5 ± 2.1 kcal/mol, reaction energy -15.5 ± 0.6 kcal/mol  ([1,3] shift of a group)
- CC(=P)/N=C(/N)C=O: barrier 23.7 ± 0.6 kcal/mol, reaction energy -13.5 ± 0.6 kcal/mol
- C[C@@]12NC(=N)[C@@H](O1)P2: barrier 56.1 ± 0.6 kcal/mol, reaction energy -0.2 ± 0.6 kcal/mol  ([1,3] hydrogen shift)

CC1=CCNCC1C
- C=C[C@@H](C)[C@H](C)C=N: barrier 78.6 ± 0.6 kcal/mol, reaction energy +11.9 ± 0.6 kcal/mol
- C[C@@]12CCNC[C@@H]1C2: barrier 87.5 ± 2.1 kcal/mol, reaction energy +9.5 ± 0.6 kcal/mol
- C=NCC(C)C(=C)C: barrier 104.6 ± 2.1 kcal/mol, reaction energy +17.4 ± 0.6 kcal/mol
- C=NC/C=C(/C)CC: barrier 108.1 ± 0.6 kcal/mol, reaction energy +18.5 ± 0.6 kcal/mol

C=NCC(C(C)=N)/C(C)=C/O
- C=C1NCNCC1/C(C)=C/O: barrier 48.2 ± 0.8 kcal/mol, reaction energy -4.5 ± 0.8 kcal/mol
- C=N[C@@H]1[C@@H](/C(C)=C/O)[C@@]1(C)N: barrier 59.6 ± 2.1 kcal/mol, reaction energy +11.1 ± 0.8 kcal/mol
- C=NC[C@@H]1C(=C)[C@@H](O)N[C@@H]1C: barrier 73.0 ± 0.8 kcal/mol, reaction energy -4.3 ± 0.8 kcal/mol

CC(O)([SiH3])CCCl
- CC(CCCl)[SiH2]O: barrier 52.1 ± 0.5 kcal/mol, reaction energy -43.1 ± 0.5 kcal/mol
- C=CC(C)(O)[SiH3].Cl: barrier 57.3 ± 0.5 kcal/mol, reaction energy +18.6 ± 0.5 kcal/mol  (loss of hydrogen chloride)
- CC([OH2+])([SiH2-])CCCl: barrier 61.9 ± 0.5 kcal/mol, reaction energy +60.7 ± 0.5 kcal/mol  ([1,3] hydrogen shift)
- C/C([SiH3])=C\CCl.O: barrier 64.1 ± 0.5 kcal/mol, reaction energy +9.7 ± 0.5 kcal/mol  (loss of water)
- CC(=[SiH2])CCCl.O: barrier 65.3 ± 0.5 kcal/mol, reaction energy +28.3 ± 0.5 kcal/mol  (loss of water)
- C=C([SiH3])CCCl.O: barrier 65.7 ± 0.5 kcal/mol, reaction energy +10.3 ± 0.5 kcal/mol  (loss of water)
- CCC(C)(O)[SiH2]Cl: barrier 75.3 ± 0.5 kcal/mol, reaction energy -39.0 ± 0.5 kcal/mol
- C.O=C([SiH3])CCCl: barrier 90.4 ± 0.5 kcal/mol, reaction energy +11.3 ± 0.5 kcal/mol  (loss of methane)
- CC(=O)[SiH3].CCCl: barrier 91.1 ± 0.5 kcal/mol, reaction energy +12.7 ± 0.5 kcal/mol

C=C1COOC1.CC1(C#[NH+])[BH2-]C1
- BCC(=C)C(=N)C1(C)COOC1: barrier 38.5 ± 0.9 kcal/mol, reaction energy -29.9 ± 0.8 kcal/mol

O[C@@H]1S[C@@H]2C[C@@]1(O)CO2
- O=C[C@]1(O)CO[C@H](S)C1: barrier 48.7 ± 0.6 kcal/mol, reaction energy +6.3 ± 0.6 kcal/mol
- O[C@H](S)[C@@]1(O)C=COC1: barrier 50.2 ± 0.7 kcal/mol, reaction energy +13.0 ± 0.6 kcal/mol
- C[C@@H]1OCC(=O)[C@H](O)S1: barrier 83.1 ± 0.6 kcal/mol, reaction energy +4.8 ± 0.6 kcal/mol
- CO[C@H]1CC(=O)[C@H](O)S1: barrier 87.8 ± 0.6 kcal/mol, reaction energy +4.8 ± 0.6 kcal/mol
- O=C1COC(SCO)C1: barrier 89.4 ± 0.6 kcal/mol, reaction energy +8.6 ± 0.6 kcal/mol